Easiest reactions found, calculated (gas phase, electronic energies; products apart; ±0.6 kcal/mol)

reaction, barrier, reaction energy (kcal/mol)
CC(=O)CC1=CC1F>>CC(=O)C=C1C=C1.F,47.0,15.5
CC(=O)CC1=CC1F>>C=C(O)CC1=CC1F,69.4,11.1
CC(=O)CC1=CC1F>>C=C1CC1F.C=C=O,69.8,25.4
CC(=O)CC1=CC1F>>C[C@@]1(O)C[C@@]12C=C2F,78.8,43.1
CC(=O)CC1=CC1F>>C[C@@H]1CC2=C(F)[C@H]2O1,84.7,29.8